Loss of hydrogen, calculated (gas phase, electronic energies; products apart; closed-shell steps only)

(barrier, reaction energy; kcal/mol)
- BCCNCCO → OCC1BCCN1.[H][H]: 27 ± 1, +8 ± 1
- CC(=O)C(C[SiH3])C(=O)O → CC(=O)C1C[SiH2]OC1=O.[H][H]: 48 ± 1, -9 ± 1
- O=C(O)CC[SiH3] → O=C1CC[SiH2]O1.[H][H]: 52 ± 1, -6 ± 1
- NC1CC(S)=C1Cl → NC1=C(Cl)C(=S)C1.[H][H]: 70 ± 1, +20 ± 1
- CCNCS → CCNC=S.[H][H]: 78 ± 1, +16 ± 1
- CCP1C[SiH2]CC1(C)Cl → C[C@]1(Cl)C[Si@@H]2CCP1C2.[H][H]: 82 ± 1, +16 ± 1
- CC(C)CCC[SiH3] → CC1(C)CCC[SiH2]1.[H][H]: 82 ± 1, +15 ± 1
- CCCC(O)C(=O)O → CCCC(=O)C(=O)O.[H][H]: 97 ± 1, +26 ± 1
- CC(=C\CO)/C(C)=C(\C)O → CC1=C(C)C(CO)C=C1O.[H][H]: 97 ± 2, +13 ± 1
- CC(C(=O)O)C(C)(C)C → CC1C(=O)OCC1(C)C.[H][H]: 113 ± 1, +27 ± 1